Easiest reactions found, calculated (gas phase, no zero-point energy; reactants and products apart)

reactant: COCC=N.Oc1ccccc1
product: COC[C@H](N)[C@H]1C=CC=CC1=O
reaction energy: -11 ± 4 kJ/mol
barrier: 84 ± 4 kJ/mol

reactant: COCC=N.Oc1ccccc1
product: COC[C@H](N)[C@@H]1C=CC=CC1=O
reaction energy: -16 ± 4 kJ/mol
barrier: 84 ± 4 kJ/mol

reactant: COCC=N.Oc1ccccc1
product: COC[C@H]1N[C@@H]2C=C[C@@]1(O)C=C2
reaction energy: 60 ± 4 kJ/mol
barrier: 165 ± 4 kJ/mol

reactant: COCC=N.Oc1ccccc1
product: COCC(=N)[C@@H]1C=C[C@@H](O)C=C1
reaction energy: 41 ± 4 kJ/mol
barrier: 274 ± 4 kJ/mol

reactant: COCC=N.Oc1ccccc1
product: COCC(=N)C1C=CCC(O)=C1
reaction energy: 24 ± 4 kJ/mol
barrier: 279 ± 4 kJ/mol

* * *

reactant: CC(=O)CC=N.Oc1ccccc1
product: C[C@](O)(CC=N)[C@H]1C=CC=CC1=O
reaction energy: 18 ± 4 kJ/mol
barrier: 114 ± 4 kJ/mol

reactant: CC(=O)CC=N.Oc1ccccc1
product: C/C(=C/C=N)OC1(O)C=CC=CC1
reaction energy: 92 ± 4 kJ/mol
barrier: 202 ± 4 kJ/mol

* * *

reactant: C=CCC=N.Oc1ccccc1
product: C=CC[C@H](N)[C@@H]1C=CC=CC1=O
reaction energy: -7 ± 4 kJ/mol
barrier: 64 ± 4 kJ/mol

* * *

reactant: C=N.Oc1ccccc1
product: NCC1C=CC=CC1=O
reaction energy: -19 ± 3 kJ/mol
barrier: 72 ± 3 kJ/mol

reactant: C=N.Oc1ccccc1
product: O[C@@]12C=C[C@@H](C=C1)CN2
reaction energy: 40 ± 3 kJ/mol
barrier: 139 ± 3 kJ/mol

reactant: C=N.Oc1ccccc1
product: OC1=C[C@H]2C=C[C@@H]1CN2
reaction energy: 50 ± 3 kJ/mol
barrier: 153 ± 3 kJ/mol

reactant: C=N.Oc1ccccc1
product: OC1=C[C@H]2C=C[C@@H]1NC2
reaction energy: 53 ± 3 kJ/mol
barrier: 159 ± 3 kJ/mol

reactant: C=N.Oc1ccccc1
product: N=C[C@@H]1C=C[C@@H](O)C=C1
reaction energy: 48 ± 3 kJ/mol
barrier: 255 ± 3 kJ/mol

reactant: C=N.Oc1ccccc1
product: N=CC1(O)C=CCC=C1
reaction energy: 26 ± 3 kJ/mol
barrier: 256 ± 3 kJ/mol

reactant: C=N.Oc1ccccc1
product: C=NC1CC=CC=C1O
reaction energy: 46 ± 3 kJ/mol
barrier: 256 ± 3 kJ/mol

reactant: C=N.Oc1ccccc1
product: N=CC1C=CCC=C1O
reaction energy: 17 ± 3 kJ/mol
barrier: 266 ± 3 kJ/mol

* * *

reactant: CSC=N.Oc1ccccc1
product: CS[C@H]1N[C@@]2(O)C=C[C@@H]1C=C2
reaction energy: 71 ± 3 kJ/mol
barrier: 167 ± 3 kJ/mol

reactant: CSC=N.Oc1ccccc1
product: CSCNC1C=CC=CC1=O
reaction energy: 37 ± 3 kJ/mol
barrier: 213 ± 4 kJ/mol

reactant: CSC=N.Oc1ccccc1
product: CS.N=COc1ccccc1
reaction energy: 21 ± 3 kJ/mol
barrier: 229 ± 3 kJ/mol

reactant: CSC=N.Oc1ccccc1
product: CSC(=N)C1(O)C=CCC=C1
reaction energy: 44 ± 3 kJ/mol
barrier: 270 ± 3 kJ/mol

* * *

reactant: N=CF.Oc1ccccc1
product: N[C@H](F)[C@@H]1C=CC=CC1=O
reaction energy: -8 ± 3 kJ/mol
barrier: 115 ± 3 kJ/mol

* * *

reactant: C=P.N=Cc1cccs1
product: N=C[C@]12C=C[C@H](CP1)S2
reaction energy: -61 ± 3 kJ/mol
barrier: 71 ± 3 kJ/mol

reactant: C=P.N=Cc1cccs1
product: CP/N=C/c1cccs1
reaction energy: -144 ± 3 kJ/mol
barrier: 112 ± 3 kJ/mol

reactant: C=P.N=Cc1cccs1
product: CPC1C=CSC1=C=N
reaction energy: 0 ± 3 kJ/mol
barrier: 149 ± 3 kJ/mol

* * *

reactant: C=P.CC(C)C=N
product: CPNC=C(C)C
reaction energy: -137 ± 2 kJ/mol
barrier: 82 ± 2 kJ/mol

reactant: C=P.CC(C)C=N
product: CC(C)=CNCP
reaction energy: -67 ± 2 kJ/mol
barrier: 99 ± 2 kJ/mol

reactant: C=P.CC(C)C=N
product: C=PNCC(C)C
reaction energy: -134 ± 2 kJ/mol
barrier: 124 ± 2 kJ/mol

* * *

reactant: C=N.C=P
product: C=NPC
reaction energy: -128 ± 1 kJ/mol
barrier: 113 ± 1 kJ/mol

reactant: C=N.C=P
product: C1CPN1
reaction energy: -125 ± 1 kJ/mol
barrier: 132 ± 1 kJ/mol

reactant: C=N.C=P
product: C=PNC
reaction energy: -149 ± 1 kJ/mol
barrier: 160 ± 1 kJ/mol

* * *

reactant: C=P.CC(=O)OC=N
product: CC(=O)CPNC=O
reaction energy: -174 ± 2 kJ/mol
barrier: 133 ± 2 kJ/mol

reactant: C=P.CC(=O)OC=N
product: C=C(OC=N)OPC
reaction energy: -34 ± 2 kJ/mol
barrier: 135 ± 2 kJ/mol

reactant: C=P.CC(=O)OC=N
product: CC(=O)OPCC=N
reaction energy: -154 ± 2 kJ/mol
barrier: 170 ± 3 kJ/mol

reactant: C=P.CC(=O)OC=N
product: C=C(OC=N)OCP
reaction energy: 49 ± 2 kJ/mol
barrier: 185 ± 2 kJ/mol

* * *

reactant: C=P.N=CCCl
product: CPN/C=C/Cl
reaction energy: -128 ± 2 kJ/mol
barrier: 88 ± 2 kJ/mol

reactant: C=P.N=CCCl
product: CPN/C=C\Cl
reaction energy: -144 ± 2 kJ/mol
barrier: 93 ± 2 kJ/mol

reactant: C=P.N=CCCl
product: PCN/C=C/Cl
reaction energy: -66 ± 2 kJ/mol
barrier: 109 ± 2 kJ/mol

reactant: C=P.N=CCCl
product: C=PC(N)CCl
reaction energy: -92 ± 2 kJ/mol
barrier: 136 ± 2 kJ/mol

reactant: C=P.N=CCCl
product: C=CNPCCl
reaction energy: -130 ± 2 kJ/mol
barrier: 157 ± 9 kJ/mol

* * *

reactant: C=P.N=Cc1ccc(Cl)cc1
product: ClC1=CC2CPNC=C2C=C1
reaction energy: -89 ± 3 kJ/mol
barrier: 53 ± 3 kJ/mol

reactant: C=P.N=Cc1ccc(Cl)cc1
product: N=CC1=C[C@H]2CP[C@@H]1C=C2Cl
reaction energy: -43 ± 3 kJ/mol
barrier: 77 ± 3 kJ/mol

reactant: C=P.N=Cc1ccc(Cl)cc1
product: N=C[C@@]12C=C[C@@](Cl)(C=C1)CP2
reaction energy: -22 ± 3 kJ/mol
barrier: 86 ± 3 kJ/mol

reactant: C=P.N=Cc1ccc(Cl)cc1
product: N=C[C@@]12C=C[C@@](Cl)(C=C1)PC2
reaction energy: -9 ± 3 kJ/mol
barrier: 89 ± 3 kJ/mol

reactant: C=P.N=Cc1ccc(Cl)cc1
product: C=PNCc1ccc(Cl)cc1
reaction energy: -119 ± 3 kJ/mol
barrier: 107 ± 3 kJ/mol

reactant: C=P.N=Cc1ccc(Cl)cc1
product: C=PC1C=C(Cl)C=C/C1=C/N
reaction energy: 9 ± 3 kJ/mol
barrier: 117 ± 9 kJ/mol